Calculated reaction energies (gas phase, no zero-point energy; products apart, ions in contact; closed-shell steps only; machine-learned potential, ±0.6 kcal/mol)

CON(C)C(=O)C(C)C
→ C/N=C(\O)C(C)C.C=O: reaction energy -10 kcal/mol  (loss of formaldehyde)
→ C=NC(=O)C(C)C.CO: reaction energy -10 kcal/mol  (loss of methanol)

* * *

CNCC(N)ON
→ CNCC=N.NO: reaction energy 20 kcal/mol

* * *

C=C(Cl)[C-]1C2O[S+]12
→ C=C(Cl)C(=S)C=O: reaction energy -24 kcal/mol

* * *

N[C@H]1CC[C@H](O)SC1
→ NC(CS)CCC=O: reaction energy 12 kcal/mol
→ CCC(N)CSC=O: reaction energy 6 kcal/mol
→ CCC(O)SCC=N: reaction energy 16 kcal/mol

* * *

C=C=C(Br)C(C)(O)CC
→ CC#CBr.CCC(C)=O: reaction energy 16 kcal/mol
→ C=C.C=C/C(Br)=C(\C)O: reaction energy 7 kcal/mol  (loss of ethylene)
→ C#C/C(Br)=C(/C)CC.O: reaction energy 14 kcal/mol  (loss of water)
→ C=C=C(Br)C(=C)CC.O: reaction energy 14 kcal/mol  (loss of water)
→ C=C[C@]1(Br)O[C@]1(C)CC: reaction energy -3 kcal/mol
→ CCC1(C)OC(C)=C1Br: reaction energy -6 kcal/mol
→ C=C=CBr.CCC(C)=O: reaction energy 13 kcal/mol
→ C=C=C(Br)C(C)=O.CC: reaction energy 11 kcal/mol  (loss of ethane)
→ C.C=C=C(Br)C(=O)CC: reaction energy 8 kcal/mol  (loss of methane)

* * *

COCC1CC[C+]1c1ccccc1
→ C[OH+]CC1CC=C1c1ccccc1: reaction energy 8 kcal/mol  ([1,5] hydrogen shift)
→ CO[C@H]1[C@H]2CC[C@@]12C1=C[CH+]C=CC1: reaction energy 20 kcal/mol

* * *

O=C1CCC(OC(F)(F)F)N1
→ O=C1CCC=[NH+]1.[O-]C(F)(F)F: reaction energy 35 kcal/mol  (dissociation)
→ O=C1CCC=N1.OC(F)(F)F: reaction energy 24 kcal/mol
→ O=C1CC=CN1.OC(F)(F)F: reaction energy 19 kcal/mol
→ OC1=NC(OC(F)(F)F)CC1: reaction energy 13 kcal/mol  ([1,3] hydrogen shift)
→ OC1=CCC(OC(F)(F)F)N1: reaction energy 27 kcal/mol  ([1,3] hydrogen shift)
→ NC(CC=C=O)OC(F)(F)F: reaction energy 38 kcal/mol
→ CCC(N=C=O)OC(F)(F)F: reaction energy 14 kcal/mol
→ CCC(=O)/N=C\OC(F)(F)F: reaction energy 25 kcal/mol

* * *

C/C=C(\C)OC(O)NC
→ CCC(C)=O.CNC=O: reaction energy -16 kcal/mol
→ C/N=C\O.CCC(C)=O: reaction energy -1 kcal/mol
→ C/C=C(\C)O/C=N/C.O: reaction energy 10 kcal/mol  (loss of water)

* * *

FC1=C[C@]2(C[C@@H]2Br)[C@H]1S
→ FC(=C\S)/C=C1/CC1Br: reaction energy -6 kcal/mol  (ring opening)
→ FC(=C/S)/C=C1\CC1Br: reaction energy -3 kcal/mol  (ring opening)
→ F[C@]12C[C@]3(C[C@@H]3Br)[C@H]1S2: reaction energy -5 kcal/mol
→ FC1=C[C@@H]2C[C@]2(Br)[C@H]1S: reaction energy -26 kcal/mol

* * *

CC(=O)[C@H](C=O)[C@H](O)CCO
→ CC(=O)/C=C/O.O=CCCO: reaction energy 17 kcal/mol
→ C[C@]1(O)O[C@H](CCO)[C@H]1C=O: reaction energy 13 kcal/mol
→ CC1=C([C@H](O)CCO)[C@H](O)O1: reaction energy 26 kcal/mol
→ CC(=O)C(C=O)/C=C/CO.O: reaction energy 16 kcal/mol  (loss of water)
→ C=O.CC(=O)[C@H](C=O)[C@@H](C)O: reaction energy 18 kcal/mol  (loss of formaldehyde)

* * *

CC1=N[C@H](C)O[C@H]1C
→ C=C/N=C(/C)C(C)O: reaction energy 22 kcal/mol
→ C/C=N\C(C)C(C)=O: reaction energy 10 kcal/mol
→ C/C=N/C(C)(C)C=O: reaction energy 12 kcal/mol
→ C=C/C(C)=N\C(C)O: reaction energy 17 kcal/mol
→ C.Cc1coc(C)n1: reaction energy 2 kcal/mol  (loss of methane)
→ C=C1N[C@H](C)O[C@H]1C: reaction energy 12 kcal/mol  ([1,3] hydrogen shift)
→ C/C=N\C(C)=C(\C)O: reaction energy 15 kcal/mol
→ C=C(/N=C/C)C(C)O: reaction energy 20 kcal/mol

* * *

CC(C)(Cl)[C@H](C=O)O[C@@H]([SiH3])S
→ CC(C)(Cl)C(O)C=O.[SiH3]C=S: reaction energy 12 kcal/mol